Isomers, calculated energies in kcal/mol (gas phase, electronic energies; best shapes found; machine-learned potential)

CCN/C(=C/C#N)CO  0
CCNC(C=O)CC#N  2 ± 1
CC/N=C(\CC#N)OC  4 ± 1
C=C=NCC(=O)NCC  7 ± 1
C[C@H]1N[C@]2(CO2)CC1=N  17 ± 1
CCNC1(CC#N)CO1  19 ± 1
CCN1C(=N)CC12CO2  30 ± 1
CCNC1(C=C=N)CO1  46 ± 1

COCC(=N)C(=O)SC  0
CO/C=C(/N)C(=O)SC  3 ± 1
CSC1(O)COCC1=N  3 ± 1
COC/C=N/C(=O)SC  4 ± 1
COC[C]NC(=O)SC  32 ± 1
CO/C=C([NH-])/C(O)=[S+]/C  57 ± 2

CC[C@H]1[C@H](C)NC[C@@]1(C)O  0
CCCC(C)NCC(C)=O  6 ± 1
CC[C@H](C(C)=O)[C@H](C)NC  7 ± 1
C/C=N/CC(C)(O)CCC  8 ± 1
C=N[C@@H](C)[C@H](CC)[C@H](C)O  20 ± 1

CCN1CC(=O)C(CN)C1  0
C=NCC(=O)C(CC)CN  13 ± 1
CCN1CO/C(=C\CN)C1  19 ± 1
C=C(CCN)OC/N=C/C  23 ± 1
CCN1CO[C@H]([C@H]2CN2)C1  33 ± 1
CCN(C=C=CCN)CO  41 ± 1

C[SiH](S)C1=CCN=NC1  0
C[SiH](S)C1=CN=NCC1  1 ± 1
C[Si@H]1S[C@@]12CCN=NC2  11 ± 1
C=C(CC=[N+]=[N-])[SiH](C)S  13 ± 1
C[SiH]1[S+]=C2CC[N-]N1C2  31 ± 2
C[Si@@H]1[N+]2=NC[C@]1([S-])CC2  60 ± 2

C[C@]12CP1[C@H]2N  0
N=CC1(P)CC1  6 ± 1
CCC1=PC1N  8 ± 1
NC1PC12CC2  16 ± 1
NC(P)=C1CC1  20 ± 1